Calculated reaction energies (electronic energies, gas phase; reactants and products apart; closed-shell steps only; ±0.5 kcal/mol)

CN(C)C.N=CC(F)F

| product | reaction energy (kcal/mol) |
|---|---|
| CNC(C(F)F)N(C)C | -16.8 |

C=C(C)C(S)SC

| product | reaction energy (kcal/mol) |
|---|---|
| C=C(C)C=S.CS | +16.7 |
| C=S.CC(C)=CS | +23.9 |
| CSC1SC1(C)C | -6.2 |
| CS[C@@H]1C[C@@]1(C)S | +5.7 |

C=COC.N=CC(=O)O

| product | reaction energy (kcal/mol) |
|---|---|
| COC(C)OC(=O)C=N | -20.2 |
| COC(CO)C(=O)C=N | +0.5 |